Computed reactant, transition state and product (electronic energies, gas phase; from a machine-learned potential, ±3 kJ/mol)

C[C@H]1N=C[C@H]1C(C)(C)N → C/C=N\C=C\C(C)(C)N (ring opening)

Start (Å)
C 0.67 1.24 2.01
C 1.00 -0.17 1.59
N 0.16 -1.20 2.27
C -0.24 -1.66 1.13
C 0.54 -0.76 0.21
C -0.16 0.01 -0.90
C -0.58 -1.01 -1.96
C -1.39 0.78 -0.45
N 0.81 0.99 -1.42
H -0.40 1.39 2.08
H 1.10 1.43 3.00
H 1.09 1.96 1.31
H 2.06 -0.37 1.78
H -0.92 -2.49 0.98
H 1.37 -1.30 -0.25
H -1.32 -1.71 -1.56
H -1.03 -0.50 -2.81
H 0.27 -1.58 -2.32
H -2.07 0.14 0.11
H -1.13 1.64 0.16
H -1.93 1.15 -1.32
H 1.60 0.50 -1.84
H 0.38 1.53 -2.16

Saddle point (Å), 148 kJ/mol above the start
C 0.78 1.13 2.24
C 1.36 -0.25 2.01
N 0.62 -1.39 2.22
C -0.17 -1.37 1.16
C 0.45 -0.65 0.10
C -0.27 -0.01 -1.07
C -0.70 -1.10 -2.05
C -1.48 0.79 -0.62
N 0.68 0.94 -1.67
H -0.29 1.13 2.09
H 1.00 1.43 3.27
H 1.24 1.86 1.57
H 2.42 -0.32 2.25
H -1.14 -1.87 1.13
H 1.45 -0.98 -0.12
H -1.40 -1.80 -1.58
H -1.20 -0.65 -2.91
H 0.16 -1.67 -2.40
H -2.19 0.15 -0.09
H -1.18 1.60 0.04
H -1.99 1.22 -1.48
H 1.49 0.44 -2.02
H 0.25 1.38 -2.48

Product (Å), -25 kJ/mol from the start
C 2.03 1.01 2.26
C 1.68 -0.40 2.63
N 0.72 -1.13 2.21
C -0.15 -0.66 1.21
C 0.21 -0.39 -0.05
C -0.72 -0.02 -1.18
C -0.72 -1.17 -2.20
C -2.14 0.25 -0.72
N -0.19 1.23 -1.75
H 1.29 1.46 1.60
H 2.12 1.60 3.17
H 3.00 1.03 1.76
H 2.32 -0.86 3.38
H -1.19 -0.65 1.51
H 1.26 -0.47 -0.31
H -1.10 -2.09 -1.76
H -1.34 -0.91 -3.06
H 0.29 -1.36 -2.56
H -2.60 -0.64 -0.31
H -2.15 1.04 0.03
H -2.74 0.58 -1.57
H 0.75 1.08 -2.09
H -0.74 1.49 -2.57

Changing bonds at start, saddle and product (Å; atoms numbered as listed): C2–C5 1.57, 2.16, 3.06